Computed reactions, easiest found (gas phase, electronic energies; from a machine-learned potential)

Start: CC/N=C1/CCSN1N

| product | barrier (kJ/mol) | reaction energy (kJ/mol) | kind |
|---|---|---|---|
| C/C=N\C(CCS)=N\N | 228 ± 9 | -18 ± 3 |  |
| CCNC1=CCSN1N | 267 ± 3 | 9 ± 3 | [1,3] hydrogen shift |